Easiest reactions found, calculated (electronic energies, gas phase; products apart; closed-shell steps only; ±3 kJ/mol)

reaction, barrier, reaction energy (kJ/mol)
CC#CCC(CC=O)Oc1ccccc1>>CC#CC/C=C\C=O.O=C1C=CC=CC1  256  148